Lowest calculated barriers found (gas phase, electronic energies; products apart; machine-learned potential)

reaction, reaction energy, barrier (kcal/mol)
O=C1CN[C@H](F)[C@H]1S -> F.O=C1CN=CC1S | 13.2 ± 0.6 | 45.2 ± 0.6
O=C1CN[C@H](F)[C@H]1S -> O=CCNC(F)C=S | 26.6 ± 0.6 | 70.5 ± 2.1
COCN(C)C(=O)O -> CNCOC.O=C=O | 3.5 ± 0.6 | 43.4 ± 0.6
COCN(C)C(=O)O -> C/N=C(\O)OCOC | 22.9 ± 0.6 | 68.0 ± 0.6
COCN(C)C(=O)O -> C=O.CN(C)C(=O)O | 12.1 ± 0.6 | 75.7 ± 0.6
COCN(C)C(=O)O -> COC/N=C(\O)OC | 21.2 ± 0.6 | 81.0 ± 0.6
COCN(C)C(=O)O -> C/N=C\OC.O=CO | 25.5 ± 0.6 | 88.9 ± 0.6